Isomers by computed energy, kcal/mol (electronic energies, gas phase; best shapes found; ±0.6 kcal/mol)

CC(C)C(=O)C/C=C/Br  0
C=C(C(C)C)C(Br)C=O  5
C=C(O/C=C/Br)C(C)C  20
CC(C)[C@@]12C[C@@H](Br)[C@@H]1O2  26

---

CN1CCNC1  0
C=NCCNC  9
C=[NH+][CH-]CNC  39

---

NN(N=O)NP  0
O=NNNNP  2
N=NN(O)NP  3
[NH-]/[N+](=N/O)NP  13
O[N-]N/N=[NH+]/P  16
ON1NN1NP  30

---

CSC1NCCS1  0
CS/C=N/CCS  9
CS/C=N\CCS  10
C=NC(SC)SC  18

---

C/N=C/CC/C(C)=C\O  0
C[C@]12CC[C@H]1NCOC2  4
C=NC(=C)C(C)(C)CO  9
C=C(CO)CC/C=N/C  10
C=NC(CC)C(=C)CO  11
C=N[C@@H]1CC[C@]1(C)CO  11

---

C[C@@H]([C@H](C)Cl)[C@H](O)C=O  0
CC(C)[C@@H](Cl)[C@H](O)C=O  1
C[C@H](Cl)[C@H](C)/C(O)=C\O  9
C[C@H]([C@@H]1O[C@@H]1O)[C@H](C)Cl  17